Calculated reactions, lowest barriers found (gas phase, no zero-point energy; relative to separate molecules; products apart, ions in contact; closed-shell steps only)

Reactions of O=C=C1CNC1

| product | barrier (kJ/mol) | reaction energy (kJ/mol) | kind |
|---|---|---|---|
| C=[NH+]CC#C[O-] | 187 ± 2 | 140 ± 2 | ring opening |
| C=C1CNC1=O | 207 ± 9 | -123 ± 2 | [1,3] shift of a group |
| O=CC1=CNC1 | 296 ± 2 | -35 ± 2 | [1,3] hydrogen shift |
| O=CC12CN1C2 | 371 ± 9 | 34 ± 2 |  |

Reactions of C/C(O)=[O+]/Cc1ccc(F)cc1

| product | barrier (kJ/mol) | reaction energy (kJ/mol) | kind |
|---|---|---|---|
| CC(=O)OCC1=C[CH+]C(F)=CC1 | 115 ± 4 | 97 ± 4 | hydrogen shift |
| CC1=[O+]CC2=C[C@@H](O)C(F)=C[C@H]21 | 287 ± 4 | 147 ± 4 |  |

Reactions of O=C1C2=NNCC1SC2

| product | barrier (kJ/mol) | reaction energy (kJ/mol) | kind |
|---|---|---|---|
| C=N/N=C1/CSC=C1O | 146 ± 3 | -75 ± 3 |  |
| C=CSCC(=C=O)N=N | 182 ± 3 | 49 ± 3 |  |
| N=CC1SCC(=N)C1=O | 263 ± 3 | -154 ± 3 |  |
| O[C@@]12C3=NN1C[C@@H]2SC3 | 305 ± 3 | 101 ± 3 |  |
| OC12C3=NNC[C-]1[S+]2C3 | 328 ± 3 | 249 ± 3 |  |

Reactions of CC(=N)CCl.CCN(N)CC

| product | barrier (kJ/mol) | reaction energy (kJ/mol) | kind |
|---|---|---|---|
| CCN(CC)NC(C)=N.CCl | 320 ± 3 | -31 ± 3 |  |

Reactions of CC(F)(Cl)SC=O

| product | barrier (kJ/mol) | reaction energy (kJ/mol) | kind |
|---|---|---|---|
| CC(F)=S.O=CCl | 177 ± 2 | 50 ± 2 |  |
| CC(=S)Cl.O=CF | 211 ± 2 | 31 ± 2 |  |
| CC(F)(S)Cl.[C-]#[O+] | 213 ± 2 | 9 ± 2 | loss of carbon monoxide |
| CC(F)(Cl)OC=S | 244 ± 2 | 18 ± 2 | [1,3] shift of a group |
| C=C(Cl)SC=O.F | 279 ± 2 | 63 ± 2 | loss of hydrogen fluoride |

Reactions of COC1(C)CN1C

| product | barrier (kJ/mol) | reaction energy (kJ/mol) | kind |
|---|---|---|---|
| C=NCC(C)OC | 241 ± 9 | -48 ± 2 |  |
| C=NC(C)(C)OC | 275 ± 2 | -74 ± 2 |  |
| C=C(CNC)OC | 280 ± 2 | -39 ± 2 |  |
| C/N=C(\C)COC | 298 ± 9 | -58 ± 2 |  |
| C=C1CN1C.CO | 303 ± 2 | 120 ± 2 | loss of methanol |
| CC1=CN1C.CO | 343 ± 2 | 231 ± 2 | loss of methanol |

Reactions of C=C(O)/N=C\C=O

| product | barrier (kJ/mol) | reaction energy (kJ/mol) | kind |
|---|---|---|---|
| OC1=N[C@@H]2O[C@@H]2C1 | 135 ± 2 | -49 ± 2 |  |
| O=C1CC(O)C=N1 | 136 ± 2 | -106 ± 2 |  |

Reactions of BrC1C=NC1.CN1CCON1

| product | barrier (kJ/mol) | reaction energy (kJ/mol) | kind |
|---|---|---|---|
| CN1CCON1[C@@H]1NC[C@H]1Br | 168 ± 3 | -93 ± 3 | addition |

Reactions of CO[C@@H](C(N)=O)[C@@H](C)Br

| product | barrier (kJ/mol) | reaction energy (kJ/mol) | kind |
|---|---|---|---|
| CO[C@@H](C(=N)O)[C@@H](C)Br | 203 ± 3 | 61 ± 3 | [1,3] hydrogen shift |
| Br.C=CC(OC)C(N)=O | 226 ± 3 | 95 ± 3 | loss of hydrogen bromide |
| CO/C(=C(\N)O)C(C)Br | 267 ± 3 | 98 ± 3 | [1,3] hydrogen shift |
| C=O.CC(Br)/C=C(\N)O | 280 ± 3 | 125 ± 3 | loss of formaldehyde |
| C=CBr.CO/C=C(\N)O | 299 ± 3 | 233 ± 3 |  |
| CO[C@H]1[C@](N)(O)[C@]1(C)Br | 300 ± 3 | 163 ± 3 |  |
| C/C=C\[OH+]C.N=C=O.[Br-] | 328 ± 3 | 285 ± 3 |  |

Reactions of C=NC1=C(C)NN1

| product | barrier (kJ/mol) | reaction energy (kJ/mol) | kind |
|---|---|---|---|
| C=NC(=N)C(C)=N | 110 ± 2 | -169 ± 2 | ring opening |
| C=C1NN/C1=N/C | 165 ± 2 | -19 ± 2 | [1,5] hydrogen shift |
| C=N[C-]1[NH+]=NC1C | 191 ± 2 | 60 ± 2 | [1,2] hydrogen shift |

Reactions of C/N=C(\N)CCl.C1=CCCC1

| product | barrier (kJ/mol) | reaction energy (kJ/mol) | kind |
|---|---|---|---|
| CN(/C(N)=C/Cl)C1CCCC1 | 158 ± 3 | -32 ± 3 | addition |
| CN1C(=[NH2+])C[C@@H]2CCC[C@@H]21.[Cl-] | 188 ± 4 | -164 ± 3 |  |

Reactions of CC1=C(Cl)C1[SH+][B-]1(C)CCC1=O

| product | barrier (kJ/mol) | reaction energy (kJ/mol) | kind |
|---|---|---|---|
| CC[B-](C)(C#[O+])SC1C(C)=C1Cl | 132 ± 4 | -145 ± 4 |  |